Lowest calculated barriers found (gas phase, electronic energies; reactants and products apart; closed-shell steps only)

From Br.CC(=O)OCCC(=O)O
- CC(=O)Br.O=C(O)CCO: barrier 25.7 ± 0.7 kcal/mol, ΔE = +8.7 ± 0.7 kcal/mol
- Br.CCOC(C)=O.O=C=O: barrier 63.0 ± 0.7 kcal/mol, ΔE = -5.8 ± 0.7 kcal/mol

From CNC.COC(=O)CCC(=O)O
- COC(=O)CCC(=O)N(C)C.O: barrier 37.3 ± 0.8 kcal/mol, ΔE = -4.7 ± 0.8 kcal/mol
- CN(C)C(=O)CCC(=O)O.CO: barrier 39.6 ± 0.8 kcal/mol, ΔE = -1.2 ± 0.8 kcal/mol
- CCC(=O)OC.CN(C)C(=O)O: barrier 66.6 ± 0.9 kcal/mol, ΔE = -10.2 ± 0.8 kcal/mol
- CCC(=O)O.COC(=O)N(C)C: barrier 69.4 ± 0.9 kcal/mol, ΔE = -9.3 ± 0.8 kcal/mol
- C.CNCOC(=O)CCC(=O)O: barrier 77.8 ± 0.8 kcal/mol, ΔE = -9.6 ± 0.8 kcal/mol

From C=C(C)CC(=O)OC.C=CC(=C)C
- C=C(C)C(C)C/C(C)=C/C(=O)OC: barrier 33.7 ± 0.6 kcal/mol, ΔE = -23.2 ± 0.5 kcal/mol
- C=CC(=C)COC(CC(=C)C)OC: barrier 63.2 ± 0.5 kcal/mol, ΔE = +16.8 ± 0.5 kcal/mol

From C[C@@H]1[C@@H](N)O[C@@H]1N=O
- C/C=C/N.O=CN=O: barrier 33.9 ± 0.6 kcal/mol, ΔE = +16.8 ± 0.6 kcal/mol
- C=CC(N)O/C=N\O: barrier 43.4 ± 0.6 kcal/mol, ΔE = -12.2 ± 0.6 kcal/mol
- C/C=C\N=O.NC=O: barrier 57.2 ± 0.6 kcal/mol, ΔE = -6.8 ± 0.6 kcal/mol

From C/C=C(\F)CS.CC1(NS)NO1
- CC[C@@](F)(CS)N1O[C@@]1(C)NS: barrier 47.8 ± 0.8 kcal/mol, ΔE = -23.2 ± 0.8 kcal/mol

From BO.C#CCC(=O)OC
- C=C(BO)CC(=O)OC: barrier 15.2 ± 0.6 kcal/mol, ΔE = -53.9 ± 0.6 kcal/mol
- BOC(O)(CC#C)OC: barrier 38.4 ± 0.6 kcal/mol, ΔE = +2.6 ± 0.6 kcal/mol
- BOC(=C)CC(=O)OC: barrier 53.2 ± 0.6 kcal/mol, ΔE = -29.4 ± 0.6 kcal/mol
- COC(=O)/C=C\C1[BH2-][OH+]1: barrier 62.8 ± 0.6 kcal/mol, ΔE = -1.9 ± 0.6 kcal/mol
- BO/C=C/CC(=O)OC: barrier 65.7 ± 0.6 kcal/mol, ΔE = -27.3 ± 0.6 kcal/mol

From COC(=O)c1ccc(B(O)O)o1
- COC(=O)C(=O)CC#CB(O)O: barrier 98.3 ± 0.8 kcal/mol, ΔE = +31.7 ± 0.9 kcal/mol
- COC(=O)C=C=CC(=O)B(O)O: barrier 98.9 ± 0.9 kcal/mol, ΔE = +34.8 ± 0.9 kcal/mol
- C=O.O[B-](O)=c1ccc(=C=[OH+])o1: barrier 103.3 ± 0.8 kcal/mol, ΔE = +77.9 ± 0.8 kcal/mol
- COC(=O)C#CCC(=O)B(O)O: barrier 110.1 ± 0.9 kcal/mol, ΔE = +40.8 ± 0.8 kcal/mol

From C#CC(=N)C=O.OSC1CO1
- C#CC(=N)[C@@H](O)OS[C@H]1CO1: barrier 34.1 ± 0.8 kcal/mol, ΔE = -15.3 ± 0.8 kcal/mol
- N=C(C=O)/C=C/OSC1CO1: barrier 50.4 ± 0.8 kcal/mol, ΔE = -33.5 ± 0.8 kcal/mol
- NC(=C=COSC1CO1)C=O: barrier 56.2 ± 0.8 kcal/mol, ΔE = -18.7 ± 0.8 kcal/mol
- C#CC=N.O=COSC1CO1: barrier 65.3 ± 0.8 kcal/mol, ΔE = -5.5 ± 0.8 kcal/mol

From C#N.COc1ccc(COC(C)=O)cc1
- COC1=C[C@@H]2N=C[C@H]1C=C2COC(C)=O: barrier 42.0 ± 1.1 kcal/mol, ΔE = +21.0 ± 1.1 kcal/mol

From CC(=O)OCC=O.NO
- CC(=O)OCC(O)ON: barrier 34.6 ± 0.6 kcal/mol, ΔE = -16.0 ± 0.6 kcal/mol
- CC(=O)OC(O)CNO: barrier 36.2 ± 0.7 kcal/mol, ΔE = -17.2 ± 0.6 kcal/mol
- CC(O)(ON)OCC=O: barrier 40.5 ± 0.7 kcal/mol, ΔE = +0.7 ± 0.6 kcal/mol

From C=CCCOC(=O)CCF
- C=CC=C.O=C(O)CCF: barrier 52.3 ± 0.7 kcal/mol, ΔE = +11.8 ± 0.7 kcal/mol
- C=CCCOC(=O)C=C.F: barrier 60.1 ± 0.7 kcal/mol, ΔE = +12.0 ± 0.7 kcal/mol
- C=CCCO.O=C=CCF: barrier 77.3 ± 0.7 kcal/mol, ΔE = +39.9 ± 0.7 kcal/mol

From CC(=O)OCC(N)=O.O
- CC(=O)OCC(N)(O)O: barrier 40.8 ± 0.6 kcal/mol, ΔE = +2.9 ± 0.6 kcal/mol
- CC(=O)OCC(=O)O.N: barrier 42.2 ± 0.6 kcal/mol, ΔE = +1.7 ± 0.6 kcal/mol